Lowest calculated barriers found (gas phase, electronic energies; reactants and products apart; closed-shell steps only)

reaction, barrier, reaction energy (kJ/mol)
C#CC1=C(C=C=O)C(=O)CN1 -> O=C1C=C=C2NCC(=O)C2=C1 | 116 ± 3 | 47 ± 9
C#CC1=C(C=C=O)C(=O)CN1 -> C=C=C1NCC(=O)C1=C=C=O | 227 ± 3 | 109 ± 3
C#CC1=C(C=C=O)C(=O)CN1 -> C#CC1=NCC(O)=C1C=C=O | 454 ± 9 | 52 ± 3
C=C1CC1N=S.CC1OC(=O)P1 -> C=C1CC1[NH+]([S-])P1C(=O)OC1C | 54 ± 9 | -100 ± 9
C=C1CC1N=S.CC1OC(=O)P1 -> C[C@H]1O[C@](O)(CC2=C[C@H]2N=S)P1 | 198 ± 9 | 31 ± 9
C#CP1C[C@H](CC)S[C@@H](C)S1 -> C=C=PSC(C)SC(=C)CC | 206 ± 4 | 67 ± 3
C#CP1C[C@H](CC)S[C@@H](C)S1 -> C#C/P=C/[C@H](CC)S[C@@H](C)S | 292 ± 3 | 130 ± 3
C#CP1C[C@H](CC)S[C@@H](C)S1 -> C#C.CC[C@H]1C=PS[C@H](C)S1 | 380 ± 3 | 118 ± 3
C=C(C)c1cnon1.O=C1NC1O -> CC(C)(OC1NC1=O)c1cnon1 | 185 ± 4 | -59 ± 4
C=C(C)c1cnon1.O=C1NC1O -> C[C@H](CO[C@H]1NC1=O)c1cnon1 | 241 ± 4 | -46 ± 4
C=C/C(N=C)=N\C -> C=NC(=CC)N=C | 155 ± 2 | 4 ± 2
CSC(Cl)=C=C(C)P -> CS/C(Cl)=C\C(C)=P | 179 ± 2 | -60 ± 2
CSC(Cl)=C=C(C)P -> C=C(P)C#CSC.Cl | 192 ± 2 | 67 ± 2
CSC(Cl)=C=C(C)P -> CC(=P)C#CCl.CS | 206 ± 3 | 113 ± 2
CSC(Cl)=C=C(C)P -> C=S.CC(P)C#CCl | 216 ± 2 | 152 ± 2
CSC(Cl)=C=C(C)P -> C.CSC(Cl)=C=C=P | 324 ± 9 | 78 ± 2
C=C(P)/C=N\C[SiH3] -> CC1(P)C=NC[SiH2]1 | 198 ± 2 | -109 ± 2
C=C(P)/C=N\C[SiH3] -> PC1C=NC[SiH2]C1 | 200 ± 2 | -103 ± 2
C=C(P)/C=N\C[SiH3] -> CC(=P)/C=N\C[SiH3] | 256 ± 2 | -9 ± 2
C=C(P)/C=N\C[SiH3] -> C=N/C=C(\P)C[SiH3] | 271 ± 2 | -24 ± 2
C=C(P)/C=N\C[SiH3] -> C=C=C/N=C/[SiH3].P | 294 ± 2 | 156 ± 2
CSC(S)C(O)=S -> CSC(S)C(=O)S | 124 ± 2 | -8 ± 2
CSC(S)C(O)=S -> CS.OC(=S)C=S | 149 ± 2 | 85 ± 2
CSC(S)C(O)=S -> C=S.O/C(S)=C\S | 181 ± 2 | 151 ± 2
CSC(S)C(O)=S -> CS/C(S)=C(/O)S | 237 ± 2 | 26 ± 2
NC1CO/C(=C(/F)Cl)O1 -> N=CCOC(=O)C(F)Cl | 133 ± 3 | -69 ± 3
NC1CO/C(=C(/F)Cl)O1 -> N=CCO/C(O)=C(/F)Cl | 184 ± 3 | 37 ± 3
NC1CO/C(=C(/F)Cl)O1 -> N[C@H]1COC(=O)[C@@]1(F)Cl | 196 ± 3 | -138 ± 3
NC1CO/C(=C(/F)Cl)O1 -> N/C=C/O/C(O)=C(/F)Cl | 221 ± 3 | 68 ± 3
CCN(C)OCNC(C)N -> C/C=N/C.CC(N)NCO | 241 ± 3 | -91 ± 3
CCN(C)OCNC(C)N -> C=NCC.CC(N)NCO | 245 ± 3 | -74 ± 3
CCN(C)OCNC(C)N -> C/C=N/CON(C)CC.N | 248 ± 3 | 47 ± 3
CCN(C)OCNC(C)N -> C=CNCON(C)CC.N | 301 ± 3 | 50 ± 3
CCN(C)OCNC(C)N -> C.CCN(C)OC/N=C/N | 345 ± 9 | 23 ± 3
C=C(C)C(N)C(C)=C=C(N)F -> C=C(C)C(N)C(C)=C=C=N.F | 215 ± 3 | 60 ± 3
C=C(C)C(N)C(C)=C=C(N)F -> C=C(C)C(N)/C(C)=C/C(=N)F | 291 ± 3 | -115 ± 3
C=C(C)C(N)C(C)=C=C(N)F -> C=C1/C(=C(/N)F)C[C@H](C)[C@@H]1N | 295 ± 9 | -147 ± 3
C#CCOC(C)(Cl)NCN -> C#CCO/C(C)=N/CN.Cl | 59 ± 3 | 27 ± 3
C#CCOC(C)(Cl)NCN -> C#CCCl.CC(=O)NCN | 182 ± 3 | -46 ± 3
C#CCOC(C)(Cl)NCN -> C#CCO.C=C(Cl)NCN | 247 ± 3 | 95 ± 3
C#CCOC(C)(Cl)NCN -> C#CCOC(C)(N)Cl.C=N | 262 ± 3 | 79 ± 3